Computed reactions and their energies (gas phase, no zero-point energy; products apart; closed-shell steps only)

reaction, reaction energy (kcal/mol)
NC1CCN1S -> C=CN.C=NS | +18 ± 1
NC1CCN1S -> N=CCCNS | -5 ± 1
NC1CCN1S -> N.SN1C=CC1 | +30 ± 1
NC1CCN1S -> [NH2+]=CCCN[S-] | +32 ± 2
CC(C)(O)CN1C=CNCO1 -> C=O.CC(C)(O)C/N=C/C=N | -12 ± 1
CC(C)(O)CN1C=CNCO1 -> C=[NH+]/C=C\N([O-])CC(C)(C)O | +10 ± 1
CC(C)(O)CN1C=CNCO1 -> C=C(C)CN1C=CNCO1.O | +19 ± 1
B[C@]1(F)CC[C@H]1CC=C -> C=CC[C@H]1B[C@@H](F)CC1 | -21 ± 1
B[C@]1(F)CC[C@H]1CC=C -> C=CC[C@@H]1CCB[C@@H]1F | -23 ± 1
B[C@]1(F)CC[C@H]1CC=C -> BC(=C)F.C=CCC=C | +19 ± 1
B[C@]1(F)CC[C@H]1CC=C -> BC1(F)C=CC1.C=CC | +29 ± 1
CCS/C=C(/C)CCO -> C=C.CC(C=S)CCO | +28 ± 1